Isomers by computed energy, kJ/mol (electronic energies, gas phase; best shapes found; ±2 kJ/mol)

C/C(=N\O)c1ccncc1 < C/C(=N/O)c1ccncc1 < CC(N=O)c1ccncc1 < CC1=NO[C@@H]2C=NC=C[C@H]12
0, 11, 82, 100

CCN1CN[C@@H]([C@@H](C)O)[C@H]1N < C/C=N/[C@H](N)[C@@H](NC)[C@@H](C)O < CCN(CN)C/N=C/C(C)O
0, 40, 68

C=C(C)OBS < CC(=O)CBS < C/C(O)=C/BS < CC1(S)CBO1 < C=C(O)CBS < C[BH-](S)CC#[O+]
0, 59, 65, 81, 104, 171

O=NC(Cl)CS < [O-][NH+]1SCC1Cl < [O-]NC(Cl)C=[SH+]
0, 58, 101